Calculated reactions (electronic energies, gas phase; relative to the pair in contact; ±4 kJ/mol)

reactant: C=[O+:2][CH3:3].CC(c1ccccn1)=[O:1]
product: C/C(c1ccccn1)=[O+:1]\[CH3:3].C=[O:2]
bonds: broken O2–C3; formed O1–C3
barrier: 32 kJ/mol